[1,3] shift of a group, calculated barrier and reaction energy (electronic energies, gas phase; closed-shell steps only)

(barrier, reaction energy; kcal/mol)
O=C=C1SCSC1(O)C=S>>O=C(C=S)C1=C(O)SCS1  44.0 ± 0.7  -10.4 ± 0.7
COC1=CC1N=N>>COc1ccn[nH]1  33.0 ± 0.5  -76.9 ± 0.5
C#CO/N=C(/F)C#CC>>CC#C/C(F)=N\C=C=O  21.4 ± 2.1  -70.8 ± 0.6
COC(=O)CC(=O)C(=O)C[SiH3]>>C=C(O[SiH3])C(=O)CC(=O)OC  33.6 ± 0.8  -11.4 ± 0.8
[BH3-]/[O+]=C\CSC>>[BH3-][O+](C=C)SC  75.4 ± 0.5  +29.9 ± 0.4
C/C(Cl)=C1/C[SiH2]1>>C=C1[SiH2]C1(C)Cl  29.1 ± 0.4  +7.8 ± 0.4
C=NC(=C=C=O)OC>>C=NC(=O)C(C)=C=O  52.0 ± 0.6  -36.2 ± 0.6
C=C(C)C1=COCC1C>>C=C(C)[C@]1(C=O)C[C@H]1C  55.0 ± 0.4  +9.6 ± 0.4
FC1CNC=N1>>FC1N=CCN1  50.1 ± 0.4  +3.7 ± 0.4